Computed reactions and their energies (electronic energies, gas phase; relative to separate molecules; products apart, ions in contact; closed-shell steps only)

{"reactant": "C=C1PNC1=O.CCP(O)CS", "reactions_kj_mol": [{"product": "C=C(PN)C(=O)SCP(O)CC", "reaction_energy": -80, "error": 4}, {"product": "CCP(O)CSCC1PNC1=O", "reaction_energy": -104, "error": 4, "type": "addition"}, {"product": "C=CPNC(=O)SCP(O)CC", "reaction_energy": -101, "error": 4}, {"product": "C=C(C=O)[PH]#[NH+].CCP(O)C[S-]", "reaction_energy": 245, "error": 9}]}

{"reactant": "C#C[Si@H]1CC[C@@H](C)C1", "reactions_kj_mol": [{"product": "CC1CC[Si]2(C=C2)C1", "reaction_energy": 33, "error": 2}, {"product": "C#C/[SiH]=C\\CC(C)C", "reaction_energy": 179, "error": 2}, {"product": "C#C.CC1CC=[SiH]C1", "reaction_energy": 272, "error": 2, "type": "loss of acetylene"}]}

{"reactant": "C=NN(C)C(C)(S)C(C)=N", "reactions_kj_mol": [{"product": "C=N[NH+](C)C(C)([S-])C(C)=N", "reaction_energy": 79, "error": 3, "type": "[1,3] hydrogen shift"}, {"product": "C/N=[N+](\\C)C(C)([S-])C(C)=N", "reaction_energy": 92, "error": 3, "type": "[1,5] hydrogen shift"}, {"product": "C=NN(C)C(C)([S-])C(C)=[NH2+]", "reaction_energy": 50, "error": 3, "type": "[1,4] hydrogen shift"}, {"product": "C=NN(C)C(C)=S.CC=N", "reaction_energy": 34, "error": 3}]}